Calculated reactions, lowest barriers found (gas phase, no zero-point energy; reactants and products apart; ±0.5 kcal/mol)

{
 "reactant": "N/C=C(/Cl)N=C=O",
 "reactions_kcal_mol": [
  {
   "product": "N=C/C(Cl)=N\\C=O",
   "barrier": 51.7,
   "reaction_energy": 17.2,
   "type": "[1,5] hydrogen shift"
  },
  {
   "product": "O=C1N=C(Cl)CN1",
   "barrier": 55.5,
   "reaction_energy": -13.6
  },
  {
   "product": "N=CC(=N)Cl.[C-]#[O+]",
   "barrier": 61.3,
   "reaction_energy": 14.0,
   "type": "loss of carbon monoxide"
  },
  {
   "product": "N=CC1(Cl)N=C1O",
   "barrier": 62.5,
   "reaction_energy": 41.8
  }
 ]
}

* * *

{
 "reactant": "NC1(N)OC1O.S=CC(S)SS",
 "reactions_kcal_mol": [
  {
   "product": "N[C@]1(NSC[C@@H](S)SS)O[C@H]1O",
   "barrier": 48.6,
   "reaction_energy": -10.8,
   "type": "addition"
  }
 ]
}